Isomers by computed energy, kJ/mol (gas phase, no zero-point energy; best shapes found; from a machine-learned potential, ±2 kJ/mol)

O=C[SiH](F)OCCF  0
FC(F)CO[SiH]1CO1  144
O=C[SiH2]OCC(F)F  199
O=C[SiH2]OC(F)CF  200
O/C=[SiH]/OCC(F)F  308

C=CNC1=C(Cl)C(Br)N=C1  0
C/C=[NH+]\[c-]1cnc(Br)c1Cl  27
C[C@H]1N[C@]12C=NC(Br)=C2Cl  55
C[C@H]1N[C@H]2N=C(Br)C(Cl)=C12  97

CC(C)=C1C=CSC(=S)C1  0
C=C(C)C1=CCSC(=S)C1  9
CC1=C2C[C@]3(SC1)SC[C@H]23  248

C=C/C=[N+](/C)[O-]  0
C=C/C=N\OC  2
CN1C=CCO1  6
C=[N+]([O-])/C=C/C  22
C=C[CH-][N+](=C)O  137